Calculated reactions, lowest barriers found (electronic energies, gas phase; reactants and products apart; from a machine-learned potential)

{
  "reactant": "CCCS.CN=[N+]=[N-]",
  "reactions_kcal_mol": [
    {
      "product": "CCCSN(C)N=N",
      "reaction_energy": -2.3,
      "barrier": 38.2,
      "error": 0.6,
      "type": "addition"
    },
    {
      "product": "CCCS[N+](=[N-])NC",
      "reaction_energy": 13.3,
      "barrier": 38.9,
      "error": 0.6,
      "type": "addition"
    },
    {
      "product": "CCC/[SH]=N/C.N#N",
      "reaction_energy": -19.3,
      "barrier": 41.1,
      "error": 0.6,
      "type": "substitution at nitrogen"
    },
    {
      "product": "CCCS/[N+]([NH-])=N\\C",
      "reaction_energy": 17.0,
      "barrier": 50.9,
      "error": 0.6,
      "type": "addition"
    },
    {
      "product": "CC/C=N\\N=N\\C.S",
      "reaction_energy": 9.1,
      "barrier": 67.5,
      "error": 2.1
    },
    {
      "product": "CCC[N-]/[N+](S)=N/C",
      "reaction_energy": 21.1,
      "barrier": 80.2,
      "error": 2.1
    }
  ]
}